Lowest calculated barriers found (gas phase, electronic energies; reactants and products apart; closed-shell steps only; machine-learned potential)

# CC1=CNOC(C)(C)O1
1. CC(=O)C=N.CC(C)=O; barrier 16.8 ± 0.6 kcal/mol, energy change -25.7 ± 0.6 kcal/mol
2. C=C(C)O/C(C)=C\NO; barrier 66.3 ± 0.6 kcal/mol, energy change 19.7 ± 0.6 kcal/mol

---

# N.OC1CO1
1. NCC(O)O; barrier 44.6 ± 0.3 kcal/mol, energy change -34.5 ± 0.4 kcal/mol

---

# C=CC[C@H]1O[C@@H]1CC#N
1. C=C/C=C/C(O)CC#N; barrier 59.3 ± 0.6 kcal/mol, energy change -14.8 ± 0.6 kcal/mol
2. C=C/C=C\C(O)CC#N; barrier 59.8 ± 0.6 kcal/mol, energy change -13.3 ± 0.6 kcal/mol
3. C=CCC(=O)CCC#N; barrier 61.9 ± 2.1 kcal/mol, energy change -25.4 ± 0.6 kcal/mol
4. C=CC[C@H]1O[C@@H]1C=C=N; barrier 91.8 ± 0.6 kcal/mol, energy change 25.5 ± 0.6 kcal/mol

---

# OC[C@H]1O[C@@H]1OC(F)(F)F
1. O=CC(CO)OC(F)(F)F; barrier 55.3 ± 0.7 kcal/mol, energy change -17.3 ± 0.7 kcal/mol
2. O/C=C/C(O)OC(F)(F)F; barrier 62.0 ± 0.7 kcal/mol, energy change -17.6 ± 0.7 kcal/mol
3. O=C(CCO)OC(F)(F)F; barrier 67.8 ± 2.1 kcal/mol, energy change -35.0 ± 0.7 kcal/mol
4. O=C(F)F.OC[C@H]1O[C@@H]1F; barrier 71.9 ± 0.7 kcal/mol, energy change 8.5 ± 0.7 kcal/mol
5. C=C1OC1OC(F)(F)F.O; barrier 80.2 ± 0.7 kcal/mol, energy change 20.3 ± 0.7 kcal/mol
6. O=C[C@H]1O[C@@H]1OC(F)(F)F.[H][H]; barrier 96.9 ± 0.7 kcal/mol, energy change 27.9 ± 0.7 kcal/mol

---

# C#CC[C@H]1O[C@H]1Oc1ccccc1
1. C#CCC(=O)COc1ccccc1; barrier 58.0 ± 0.5 kcal/mol, energy change -17.7 ± 0.5 kcal/mol
2. C#CCCC(=O)Oc1ccccc1; barrier 67.7 ± 2.1 kcal/mol, energy change -37.1 ± 0.5 kcal/mol

---

# CC(=O)N1CC1.NN1C(=O)P1F
1. CC(O)(NN1C(=O)P1F)N1CC1; barrier 34.8 ± 0.8 kcal/mol, energy change -8.3 ± 0.9 kcal/mol

---

# CC(C)[C@H]1O[C@H]1c1cccs1
1. CC(C)C(C=O)c1cccs1; barrier 47.9 ± 2.1 kcal/mol, energy change -18.1 ± 0.8 kcal/mol
2. CC(C)CC(=O)c1cccs1; barrier 64.9 ± 2.1 kcal/mol, energy change -27.2 ± 0.8 kcal/mol
3. CC(C)=CC(O)c1cccs1; barrier 65.0 ± 0.8 kcal/mol, energy change -8.9 ± 0.8 kcal/mol

---

# Br.CSC1CO1
1. COC(Br)SC; barrier 33.5 ± 0.4 kcal/mol, energy change -23.3 ± 0.5 kcal/mol
2. CBr.CSC=O; barrier 44.0 ± 0.4 kcal/mol, energy change -27.2 ± 0.4 kcal/mol
3. BrC1CO1.CS; barrier 47.1 ± 0.4 kcal/mol, energy change 5.0 ± 0.5 kcal/mol

---

# Fc1ccc([C@H]2O[C@@H]2c2ccc(Cl)cc2)cc1
1. O=C(/C=C1/C=CC(F)=CC1)c1ccc(Cl)cc1; barrier 70.0 ± 1.2 kcal/mol, energy change 2.6 ± 1.2 kcal/mol

---

# N=C1CNOC1N=S
1. N#CCNO/C=N/S; barrier 20.4 ± 2.1 kcal/mol, energy change -19.1 ± 2.1 kcal/mol
2. N=C1CNO/C1=N/S; barrier 43.3 ± 2.1 kcal/mol, energy change -20.1 ± 2.1 kcal/mol
3. N=C1CNO/C1=[NH+]/[S-]; barrier 44.7 ± 2.1 kcal/mol, energy change -17.2 ± 2.1 kcal/mol
4. N=C1C=[NH+]OC1N[S-]; barrier 46.2 ± 2.1 kcal/mol, energy change 9.3 ± 2.1 kcal/mol
5. C1NOC2=NSNC12; barrier 50.2 ± 2.1 kcal/mol, energy change -21.3 ± 2.1 kcal/mol

---

# C=C(C)[C@H]1O[C@H]1Cc1ccccc1
1. C=C(C)CC(=O)Cc1ccccc1; barrier 58.8 ± 2.1 kcal/mol, energy change -23.7 ± 0.5 kcal/mol
2. C=C(C)C(C=O)Cc1ccccc1; barrier 62.2 ± 2.1 kcal/mol, energy change -18.8 ± 0.5 kcal/mol

---

# NC(=O)[C@H]1O[C@@H]1c1ccncc1
1. N=C(O)[C@H]1O[C@@H]1c1ccncc1; barrier 48.4 ± 0.8 kcal/mol, energy change 12.5 ± 0.8 kcal/mol
2. NC(=O)C(=O)Cc1ccncc1; barrier 50.5 ± 2.2 kcal/mol, energy change -22.7 ± 0.8 kcal/mol
3. NC(=O)CC(=O)c1ccncc1; barrier 65.1 ± 2.2 kcal/mol, energy change -23.9 ± 0.8 kcal/mol
4. NC(=O)C(=O)/C=C1/C=CN=CC1; barrier 78.5 ± 2.2 kcal/mol, energy change 1.4 ± 0.8 kcal/mol